[R]N(Br)C(=O)O (loss of carbon dioxide): computed barriers against R (gas phase, no zero-point energy; products apart; lowest routes found)

R = 4-fluorophenyl: O=C(O)N(Br)c1ccc(F)cc1 → Fc1ccc(NBr)cc1.O=C=O

| R | barrier (kJ/mol) | reaction energy (kJ/mol) |
|---|---|---|
| 4-aminophenyl | 153 ± 4 | -22 ± 4 |
| trimethylsilyl | 172 ± 3 | 2 ± 3 |
| H | 172 ± 1 | -19 ± 1 |
| bromo | 144 ± 2 | -49 ± 2 |
| 4-fluorophenyl | 157 ± 4 | -25 ± 4 |